Loss of ethane, calculated (electronic energies, gas phase; products apart; closed-shell steps only)

(reaction energy; kcal/mol)
CCC(O)Cl → CC.O=CCl: 12.6 ± 0.3
CCC(=N)OC(F)OC → CC.COC(F)OC#N: 29.6 ± 0.6
CC[C@@]1(C=O)ONC[C@@H]1C → CC.CC1CNOC1=C=O: 34.7 ± 0.7
CCC/C(C)=C(/S)CC → CC.CCCC(C)=C=S: 23.6 ± 0.6
C=CSCC(N)CC → C=CSCC=N.CC: 19.7 ± 0.6
CCC(O)c1cscn1 → CC.O=Cc1cscn1: 13.7 ± 0.6
CCC(=N)C(=O)Cl → CC.N#CC(=O)Cl: 20.4 ± 0.5
CC[Si@@H](F)[C@H](C)[C@@](C)(N)CC → CC.CC[Si@@H](F)[C@H](C)C(C)=N: 10.7 ± 0.8
C=C[C@@H](O)[C@@](C)(N)CC → C=CC(O)C(C)=N.CC: 15.4 ± 0.6
CCC(C)=C=C(O)Br → CC.CC#CC(=O)Br: 5.8 ± 0.6